Computed reactions and their energies (gas phase, electronic energies; reactants and products apart; from a machine-learned potential)

reactant: C[CH:1]=C=CN=[O:2]
product: C[C:1]#C/C=N\[OH:2]
bonds: broken C1-H3; formed O2-H3
reaction energy: -16 ± 1 kcal/mol

reactant: CC=[C:1]=CN=[O:2]
product: C/C=[C:1]1/C=N[O:2]1
bonds: formed C1-O2
reaction energy: -15 ± 1 kcal/mol

reactant: C[CH:1]=C=C[N:2]=O
product: C[C:1]#C/C=[NH+:2]/[O-]
bonds: broken C1-H3; formed N2-H3
reaction energy: -7 ± 1 kcal/mol

reactant: CC=C=[CH:1]N=[O:2]
product: CC=C=[C:1]=N[OH:2]
bonds: broken C1-H3; formed O2-H3
reaction energy: -1 ± 1 kcal/mol

reactant: C(=CN=[O:3])=[CH:2][CH3:1]
product: C(/C=N\[O:3][CH3:1])#[CH:2]
bonds: broken C1-C2; formed C1-O3
reaction energy: -1 ± 1 kcal/mol

reactant: O=NC=[C:2]=C[CH3:1]
product: O=N/C=[CH:2]/C=[CH2:1]
bonds: broken C1-H3; formed C2-H3
reaction energy: -15 ± 2 kcal/mol

reactant: O=C1N[C:1](=[O:2])C=C1C1CC1.[FH:3]
product: O=C1N[C:1]([OH:2])([F:3])C=C1C1CC1
bonds: broken F3-H4; formed C1-F3, O2-H4
reaction energy: 4 ± 1 kcal/mol

reactant: O=C1NC(=O)[C:2](C2CC2)=[CH:1]1.[FH:3]
product: O=C1NC(=O)[C:2](C2CC2)([F:3])[CH2:1]1
bonds: broken F3-H4; formed C1-H4, C2-F3
reaction energy: -8 ± 1 kcal/mol

reactant: O=C1NC(=O)[C:2](C2CC2)=[CH:1]1.[FH:3]
product: O=C1NC(=O)[C@H:2](C2CC2)[C@H:1]1[F:3]
bonds: broken F3-H4; formed C1-F3, C2-H4
reaction energy: -4 ± 1 kcal/mol

reactant: C(C=[CH2:4])=[CH2:3].N=[C:2]=[N:1]CN
product: N=[C:2]1[N:1](CN)[CH2:4]C=C[CH2:3]1
bonds: formed N1-C4, C2-C3
reaction energy: -38 ± 1 kcal/mol

reactant: C=C[CH:4]=[CH2:3].NC[N:1]=C=[NH:2]
product: C=C[CH2:4][CH2:3][N:1](C#[N:2])CN
bonds: broken N2-H5; formed N1-C3, H5-C4
reaction energy: -19 ± 1 kcal/mol

reactant: C=C[CH:4]=[CH2:3].N=[C:2]=N[CH2:1]N
product: C=C[CH:4]([C:2](=N)/N=[CH:1]/N)[CH3:3]
bonds: broken C1-H5; formed C2-C4, H5-C3
reaction energy: -33 ± 1 kcal/mol

reactant: C[OH:3].N=[C:2]=[N:1]COC(F)(F)F
product: C[O:3][C:2](=N)[NH:1]COC(F)(F)F
bonds: broken O3-H4; formed N1-H4, C2-O3
reaction energy: -30 ± 1 kcal/mol

reactant: C[OH:3].FC(F)(F)OCN=[C:1]=[NH:2]
product: C[O:3]/[C:1](=N\COC(F)(F)F)[NH2:2]
bonds: broken O3-H4; formed C1-O3, N2-H4
reaction energy: -24 ± 1 kcal/mol

reactant: FC(F)(F)OCN=C=[NH:1].[CH3:2][OH:3]
product: FC(F)(F)OCN=C=[N:1][CH3:2].[OH2:3]
bonds: broken N1-H4, C2-O3; formed N1-C2, H4-O3
reaction energy: -8 ± 1 kcal/mol

reactant: FC(F)(F)OCN=[C:1]=[NH:2].O[CH3:3]
product: O[CH2:3]/[C:1](=N\COC(F)(F)F)[NH2:2]
bonds: broken C3-H4; formed C1-C3, N2-H4
reaction energy: -27 ± 1 kcal/mol